Calculated reaction path (gas phase, no zero-point energy; from a machine-learned potential, ±0.6 kcal/mol)

C=C1CNC(C)N1C → C=CNC/C(C)=N/C

Reactant (Å):
C -0.590 0.163 -2.274
C -0.673 0.132 -0.937
C -1.412 1.120 -0.056
N -1.214 0.642 1.323
C -0.007 -0.170 1.257
C 1.236 0.681 1.462
N -0.072 -0.772 -0.081
C 1.010 -1.591 -0.563
H -1.146 0.906 -2.826
H 0.004 -0.544 -2.831
H -2.472 1.182 -0.291
H -0.984 2.116 -0.172
H -1.981 0.018 1.542
H -0.048 -0.957 2.011
H 1.210 1.131 2.452
H 2.139 0.079 1.375
H 1.281 1.476 0.719
H 1.372 -2.220 0.249
H 0.649 -2.239 -1.360
H 1.843 -0.997 -0.956

Transition state (Å), 60.9 kcal/mol above it:
C 0.167 0.598 -1.596
C -0.683 -0.094 -0.705
C -1.558 0.785 0.184
N -1.135 0.543 1.582
C 0.202 0.296 1.696
C 1.159 1.085 1.021
N -0.512 -1.300 -0.248
C 0.525 -2.082 -0.896
H -0.099 1.609 -1.880
H 0.773 0.054 -2.307
H -2.614 0.541 0.108
H -1.422 1.835 -0.067
H -1.669 -0.216 1.974
H 0.497 -0.513 2.348
H 0.912 2.143 0.955
H 2.185 0.906 1.312
H 1.001 0.849 -0.235
H 0.590 -3.058 -0.421
H 0.323 -2.233 -1.962
H 1.503 -1.593 -0.820

Product (Å), at +11.1 kcal/mol:
C -0.029 0.583 -1.937
C -0.433 -0.091 -0.656
C -1.153 0.792 0.350
N -1.064 0.346 1.714
C 0.158 0.492 2.360
C 1.191 1.258 1.985
N -0.238 -1.304 -0.340
C 0.459 -2.172 -1.277
H -0.731 1.378 -2.187
H 0.034 -0.109 -2.772
H -2.206 0.846 0.060
H -0.769 1.811 0.285
H -1.434 -0.585 1.827
H 0.214 -0.060 3.288
H 1.201 1.826 1.067
H 2.052 1.334 2.629
H 0.952 1.045 -1.804
H 0.467 -3.182 -0.879
H -0.019 -2.197 -2.260
H 1.493 -1.851 -1.410

Changing bonds at start, saddle and product (Å; atoms numbered as listed): C5–N7 1.47, 2.61, 3.27; C6–H17 1.09, 1.29, 3.80; C1–H17 3.77, 1.62, 1.09